Reactions found by calculation (gas phase, electronic energies; products apart; from a machine-learned potential)

reactant: CC(C)C[N:1]1[S:2][NH:3][C:4]1(C)N
product: CC(C)C[N:1]=[S:2].C[C:4](N)=[NH:3]
bonds: broken N1–C4, S2–N3
barrier: 29.5 ± 0.8 kcal/mol
reaction energy: 8.2 ± 0.7 kcal/mol

reactant: CC(C)C[N:1]1SN[C:2]1(C)[NH2:3]
product: CC(C)C[NH:1]SN[C:2](C)=[NH:3]
bonds: broken N1–C2, N3–H4; formed N1–H4
barrier: 46.9 ± 0.7 kcal/mol
reaction energy: -21.0 ± 0.7 kcal/mol

reactant: CCC(=C=[C:1]([OH:2])[Br:3])C1CN1
product: CCC(=C=[C:1]=[O:2])C1CN1.[BrH:3]
bonds: broken C1–Br3, O2–H4; formed Br3–H4
barrier: 30.1 ± 0.7 kcal/mol
reaction energy: 5.3 ± 0.7 kcal/mol

reactant: CCC(C1CN1)=[C:1]=C(Br)[OH:2]
product: CC/C(C1CN1)=[CH:1]\C(Br)=[O:2]
bonds: broken O2–H3; formed C1–H3
barrier: 46.5 ± 0.7 kcal/mol
reaction energy: -36.0 ± 0.7 kcal/mol

reactant: CCC(=[C:1]=C(O)Br)[CH:2]1[CH2:3][NH:4]1
product: CCC(/[CH:1]=C(\O)Br)=[CH:2]/[CH:3]=[NH:4]
bonds: broken C2–N4, C3–H5; formed C1–H5
barrier: 49.3 ± 2.1 kcal/mol
reaction energy: -35.3 ± 0.7 kcal/mol

reactant: C[CH2:1]C(=C=[C:2](Br)[OH:3])C1CN1
product: C/[CH:1]=C(/C#[C:2]Br)C1CN1.[OH2:3]
bonds: broken C1–H4, C2–O3; formed O3–H4
barrier: 75.0 ± 0.7 kcal/mol
reaction energy: 18.6 ± 0.7 kcal/mol

reactant: CC(=O)CCN=[C:1]=[S+][BH3-:2]
product: CC(=O)CC/N=[CH:1]/S[BH2:2]
bonds: broken B2–H3; formed C1–H3
barrier: 15.2 ± 0.6 kcal/mol
reaction energy: -19.3 ± 0.6 kcal/mol

reactant: [BH3-][S+:3]=C=[N:2][CH2:1][CH2:4]C(C)=O
product: CC(=O)[CH:4]=[CH2:1].[BH3-][SH+:3]C#[N:2]
bonds: broken C1–N2, C4–H5; formed S3–H5
barrier: 46.3 ± 0.6 kcal/mol
reaction energy: 32.4 ± 0.6 kcal/mol

reactant: [BH3-][S+]=[C:2]=[N:1]C[CH2:3]C(C)=[O:4]
product: [BH3-]S[C:2]1=[NH+:1]C[CH:3]=C(C)[O:4]1
bonds: broken C3–H5; formed N1–H5, C2–O4
barrier: 65.0 ± 0.6 kcal/mol
reaction energy: -12.6 ± 0.7 kcal/mol

reactant: [BH3-][S+]=C=NC[CH2:1]C(C)=[O:2]
product: [BH3-][S+]=C=NC/[CH:1]=C(/C)[OH:2]
bonds: broken C1–H3; formed O2–H3
barrier: 68.2 ± 0.6 kcal/mol
reaction energy: 11.7 ± 0.6 kcal/mol

reactant: C1=N[C:2]([NH2:1])([OH:3])CCS1
product: C1=N[C:2](=[O:3])CCS1.[NH3:1]
bonds: broken N1–C2, O3–H4; formed N1–H4
barrier: 40.2 ± 0.6 kcal/mol
reaction energy: 9.2 ± 0.6 kcal/mol

reactant: N[C:1]1([OH:2])CCSC=[N:3]1
product: N[C:1](CCSC=[NH:3])=[O:2]
bonds: broken C1–N3, O2–H4; formed N3–H4
barrier: 41.6 ± 0.6 kcal/mol
reaction energy: -4.1 ± 0.6 kcal/mol

reactant: N[C:1]1(O)N=C[S:4][CH2:3][CH2:2]1
product: N/[C:1](O)=N\C=[S:4].[CH2:2]=[CH2:3]
bonds: broken C1–C2, C3–S4
barrier: 46.9 ± 0.6 kcal/mol
reaction energy: 21.9 ± 0.6 kcal/mol

reactant: C1=N[C:2]([NH2:1])([OH:3])CCS1
product: C1=N[C:2](=[NH:1])CCS1.[OH2:3]
bonds: broken N1–H4, C2–O3; formed O3–H4
barrier: 50.3 ± 0.6 kcal/mol
reaction energy: 12.3 ± 0.6 kcal/mol

reactant: O[C:2]1([NH2:1])CCSC=[N:3]1
product: O[C:2](CCSC=[NH:3])=[NH:1]
bonds: broken N1–H4, C2–N3; formed N3–H4
barrier: 58.6 ± 0.6 kcal/mol
reaction energy: 8.1 ± 0.6 kcal/mol

reactant: N[C:1]1([OH:2])CCS[CH:3]=N1
product: N[C:1]1=N[CH:3]([OH:2])SCC1
bonds: broken C1–O2; formed O2–C3
barrier: 60.3 ± 0.6 kcal/mol
reaction energy: 1.2 ± 0.6 kcal/mol